Calculated reaction energies (electronic energies, gas phase; reactants and products apart; closed-shell steps only; ±0.5 kcal/mol)

Reactions of CC1CC=C(N)O1
1. C[C@H]1C[C@@H]1C(N)=O; ΔE = -9 kcal/mol
2. C[C@H]1C[C@H]1C(N)=O; ΔE = -8 kcal/mol
3. CC/C=C\C(N)=O; ΔE = -12 kcal/mol
4. C=CCCC(N)=O; ΔE = -11 kcal/mol
5. CC(O)CC=C=N; ΔE = 21 kcal/mol


Reactions of CCC1CCNCC1
1. C=CC(CC)CCN; ΔE = 15 kcal/mol
2. CC[C@H]1CCN[C@H]1C; ΔE = 3 kcal/mol


Reactions of C#CC(CO)OC
1. C=C=CCO.C=O; ΔE = 10 kcal/mol
2. C=C=COC.C=O; ΔE = 20 kcal/mol
3. COC=C=CCO; ΔE = 0 kcal/mol
4. C=C1OCC1OC; ΔE = -6 kcal/mol
5. C#CCOC.C=O; ΔE = 23 kcal/mol
6. C#CCC(O)OC; ΔE = -9 kcal/mol


Reactions of O[C@H](Cl)[C@H](O)CF
1. Cl.O=CC(O)CF; ΔE = 11 kcal/mol
2. Cl.O/C=C(\O)CF; ΔE = 15 kcal/mol
3. Cl.O=C(CO)CF; ΔE = 9 kcal/mol
4. C=C(O)C(O)Cl.F; ΔE = 9 kcal/mol
5. O.OC(Cl)/C=C\F; ΔE = 16 kcal/mol
6. O.OC(Cl)/C=C/F; ΔE = 16 kcal/mol
7. O.O/C(Cl)=C/CF; ΔE = 15 kcal/mol
8. CF.O=CC(O)Cl; ΔE = 18 kcal/mol


Reactions of C=C(P)C#CBr.NC(Cl)C(=O)O
1. N[C@H](Cl)[C@@]1(O)OCC(P)=C=C1Br; ΔE = 10 kcal/mol
2. N[C@H](Cl)[C@]1(O)OCC(P)=C=C1Br; ΔE = 13 kcal/mol
3. N[C@H](Cl)[C@@]1(O)CC(P)=C=C(Br)O1; ΔE = 3 kcal/mol
4. N[C@H](Cl)[C@]1(O)CC(P)=C=C(Br)O1; ΔE = 5 kcal/mol


Reactions of CN1C[SiH2]N=C1CO
1. CN1C[SiH2]NC12CO2; ΔE = 23 kcal/mol
2. C=O.CN1[C]N[SiH2]C1; ΔE = 45 kcal/mol
3. C[NH+]1C[SiH2][N-]/C1=C\O; ΔE = 43 kcal/mol
4. C/N=C(CO)/N=[SiH]\C; ΔE = 26 kcal/mol
5. COCC1=N[SiH2]CN1; ΔE = 7 kcal/mol
6. C=NC[SiH2]/N=C\CO; ΔE = 24 kcal/mol
7. C=O.CN1C=N[SiH2]C1; ΔE = 25 kcal/mol